Calculated reactions, lowest barriers found (gas phase, electronic energies; reactants and products apart; machine-learned potential)

{
  "reactant": "C[C@]1(N)O[C@H](O)O1",
  "reactions_kcal_mol": [
    {
      "product": "CC(N)=O.O=CO",
      "barrier": 21,
      "reaction_energy": -21,
      "error": 1,
      "type": "retro-[2+2] cycloaddition"
    },
    {
      "product": "CC(N)(O)OC=O",
      "barrier": 44,
      "reaction_energy": -19,
      "error": 1
    }
  ]
}

---

{
  "reactant": "NC(=S)N1OC1(N)P",
  "reactions_kcal_mol": [
    {
      "product": "NC(=S)N([O-])C(=[NH2+])P",
      "barrier": 15,
      "reaction_energy": -16,
      "error": 1,
      "type": "ring opening"
    },
    {
      "product": "N=C(S)N1OC1(N)P",
      "barrier": 44,
      "reaction_energy": 14,
      "error": 1,
      "type": "[1,3] hydrogen shift"
    }
  ]
}

---

{
  "reactant": "CC1NC(=O)S1",
  "reactions_kcal_mol": [
    {
      "product": "CC=N.O=C=S",
      "barrier": 34,
      "reaction_energy": 4,
      "error": 1,
      "type": "retro-[2+2] cycloaddition"
    },
    {
      "product": "CC=S.N=C=O",
      "barrier": 47,
      "reaction_energy": 19,
      "error": 1,
      "type": "retro-[2+2] cycloaddition"
    },
    {
      "product": "CC1N=C(O)S1",
      "barrier": 63,
      "reaction_energy": 17,
      "error": 1,
      "type": "[1,3] hydrogen shift"
    }
  ]
}

---

{
  "reactant": "BC1=CNCN1.CC(N)(O)C=S",
  "reactions_kcal_mol": [
    {
      "product": "[BH2-]=C1[NH2+]CN[C@@H]1N[C@@](C)(O)C=S",
      "barrier": 34,
      "reaction_energy": 9,
      "error": 1,
      "type": "addition"
    }
  ]
}

---

{
  "reactant": "C=C=C(CC)SN",
  "reactions_kcal_mol": [
    {
      "product": "CC#CCC.N=S",
      "barrier": 43,
      "reaction_energy": 38,
      "error": 2
    }
  ]
}

---

{
  "reactant": "C[C@@]12CC[C@@H]1N2",
  "reactions_kcal_mol": [
    {
      "product": "CC1=[NH+][CH-]CC1",
      "barrier": 43,
      "reaction_energy": 3,
      "error": 2,
      "type": "ring opening"
    },
    {
      "product": "CC1=CCC1N",
      "barrier": 71,
      "reaction_energy": -9,
      "error": 1
    },
    {
      "product": "CC1(N)C=CC1",
      "barrier": 72,
      "reaction_energy": -8,
      "error": 1
    },
    {
      "product": "C=C1CCC1N",
      "barrier": 73,
      "reaction_energy": -9,
      "error": 1
    }
  ]
}